Easiest reactions found, calculated (electronic energies, gas phase; products apart; ±0.6 kcal/mol)

**CNCC(C)(Cl)/C=C/O**
1. CN/C=C(C)/C=C/O.Cl; reaction energy 12.5 kcal/mol; barrier 40.5 kcal/mol  (loss of hydrogen chloride)
2. CNC/C(C)=C\C=O.Cl; reaction energy 9.5 kcal/mol; barrier 41.2 kcal/mol  (loss of hydrogen chloride)
3. CNCC(C)(Cl)CC=O; reaction energy -6.7 kcal/mol; barrier 62.8 kcal/mol  ([1,3] hydrogen shift)